Isomers by computed energy, kcal/mol (gas phase, electronic energies; best shapes found; ±0.8 kcal/mol)

C[C@@H](NC=S)[C@@H](Cl)O/C=N/O < C[C@H]1N[C@H](S)[C@@H](N=O)O[C@@H]1Cl < C[C@@H](N[C]S)[C@@H](Cl)O/C=N\O < C[C@H]1[NH2+][C@H]([S-])[C@@H](N=O)O[C@@H]1Cl
0.0, 16.4, 36.2, 37.5

---

O=C(O)CC(O)(O)CC(F)(F)F < OC1(O)CC(O)(CC(F)(F)F)O1 < OC(O)=CC(O)(O)CC(F)(F)F
0.0, 23.8, 24.3